[R]C=CC=C with formic acid (addition): computed barriers for 5 substituents R (gas phase, electronic energies; relative to separate molecules; lowest routes found)

R = oxiranyl: C=C/C=C/C1CO1.O=CO → C=CC[C@H](OC=O)[C@@H]1CO1

R,barrier / kJ/mol,reaction energy / kJ/mol
2-thienyl,162 ± 4,-26 ± 4
oxiranyl,167 ± 2,-42 ± 2
trifluoromethyl,182 ± 3,-44 ± 3
4-(trifluoromethyl)phenyl,170 ± 5,-34 ± 5
H,168 ± 1,-49 ± 1